Loss of hydrogen sulfide, calculated barrier and reaction energy (gas phase, no zero-point energy; products apart; closed-shell steps only)

barrier, reaction energy in kJ/mol
CO[C@H](B(C)C)[C@H](C)C(=N)S>>CO[C@H](B(C)C)[C@H](C)C#N.S  217 ± 3  26 ± 3
CC1CC/C1=C(\N)S>>CC1CCC1=C=N.S  253 ± 2  120 ± 2
C[C@H]1COCC[C@H]1S>>CC1C=CCOC1.S  308 ± 2  86 ± 2
CCC1=C(CSS)C1F>>CCC1=C(C=S)C1F.S  285 ± 3  99 ± 3
CCCC/C(NCS)=C(/O)Cl>>C=N/C(CCCC)=C(\O)Cl.S  189 ± 3  54 ± 3
CC(F)=C=C(O)S>>CC(F)=C=C=O.S  205 ± 2  20 ± 2
CC1=CNC1(C)S>>C=C1NC=C1C.S  268 ± 2  97 ± 2
CCS/C(O)=C/CS>>C=CC(=O)SCC.S  118 ± 2  15 ± 2
CC(S)/N=C(/N)O>>C/C=N/C(N)=O.S  83 ± 2  23 ± 2
NNC(=O)S>>NN=C=O.S  224 ± 2  105 ± 2
CO/C(SC)=C(/C)C(O)S>>CO/C(SC)=C(/C)C=O.S  163 ± 3  33 ± 3
C=C=CCS>>C#CC=C.S  253 ± 2  85 ± 2